Lowest calculated barriers found (gas phase, electronic energies; products apart; machine-learned potential)

Start: C/C=C(/NC)C(=O)COC

| product | reaction energy (eV) | barrier (eV) |
|---|---|---|
| C=C/C(NC)=C(\O)COC | 0.40 ± 0.03 | 1.60 ± 0.03 |
| C/N=C1\[C@H](C)[C@]1(O)COC | 1.22 ± 0.03 | 2.19 ± 0.03 |
| C=C/C(=N\C)C(O)COC | 0.37 ± 0.03 | 2.79 ± 0.03 |
| CC/C(=N/C)C(=O)COC | 0.05 ± 0.03 | 3.00 ± 0.03 |
| C.C/C=C(/NC)C(=O)C=O | 0.10 ± 0.03 | 3.93 ± 0.09 |